Calculated reaction path (electronic energies, gas phase; machine-learned potential, ±2 kJ/mol)

C=C[O-].OB(O)CF → C=CO.[O-]B(O)CF (hydrogen transfer between molecules)

Reactant (Å):
C 0.952 0.015 -1.175
F 2.272 0.019 -1.727
B 0.524 -1.473 -0.786
O -0.654 -1.745 -0.236
O 1.430 -2.481 -1.053
H 0.960 0.682 -0.314
H 0.294 0.453 -1.923
H -1.199 -0.871 -0.103
H 2.212 -2.081 -1.440
C -0.759 1.048 1.973
C -1.549 1.265 0.884
O -1.850 0.453 -0.077
H -0.299 0.086 2.157
H -0.611 1.846 2.687
H -1.983 2.275 0.805

Transition state (Å), 8 kJ/mol above it:
C 1.310 -0.049 -0.866
F 2.582 -0.135 -1.517
B 0.625 -1.496 -0.689
O -0.588 -1.636 -0.220
O 1.433 -2.580 -1.052
H 1.493 0.433 0.096
H 0.699 0.633 -1.458
H -1.336 -0.647 -0.161
H 2.265 -2.236 -1.383
C -0.974 1.229 1.681
C -1.888 1.184 0.685
O -2.088 0.245 -0.207
H -0.281 0.417 1.853
H -0.945 2.095 2.325
H -2.566 2.037 0.584

Product (Å), at 5 kJ/mol:
C 1.113 0.041 -1.279
F 2.428 -0.003 -1.848
B 0.623 -1.401 -0.749
O -0.556 -1.558 -0.212
O 1.557 -2.437 -0.909
H 1.149 0.777 -0.474
H 0.458 0.437 -2.055
H -1.317 -0.461 -0.145
H 2.338 -2.070 -1.325
C -0.917 0.884 2.003
C -1.720 1.171 0.959
O -1.929 0.455 -0.130
H -0.345 -0.031 2.038
H -0.858 1.584 2.825
H -2.285 2.104 0.976

Changing bonds at start, saddle and product (Å; atoms numbered as listed): O4–H8 1.04, 1.24, 1.34; H8–O12 1.48, 1.17, 1.10


CC(C)C(C(Br)=C=O)=C(O)O → Br.CC(C)C(=C=C=O)C(=O)O (loss of hydrogen bromide)

Reactant (Å):
C -0.056 1.119 1.762
C -0.665 0.634 0.446
C -1.877 -0.261 0.693
C 0.366 -0.021 -0.456
C 0.735 0.618 -1.718
Br 1.869 2.166 -1.780
C 0.195 0.293 -2.877
O -0.272 -0.023 -3.893
C 1.035 -1.145 -0.129
O 0.814 -1.820 1.006
O 1.995 -1.733 -0.868
H 0.306 0.279 2.353
H -0.805 1.651 2.350
H 0.778 1.795 1.577
H -1.009 1.515 -0.102
H -2.329 -0.577 -0.247
H -2.631 0.276 1.269
H -1.593 -1.151 1.253
H 1.404 -2.579 1.013
H 2.120 -1.200 -1.663

Transition state (Å), 72 kJ/mol above it:
C -0.101 1.071 1.768
C -0.861 0.613 0.524
C -2.016 -0.323 0.881
C 0.053 0.015 -0.531
C 0.163 0.567 -1.771
Br 2.652 1.369 -2.218
C 0.482 0.195 -3.004
O 0.443 -0.082 -4.132
C 0.947 -1.040 -0.218
O 0.756 -1.780 0.850
O 2.012 -1.307 -0.888
H 0.308 0.224 2.319
H -0.776 1.604 2.437
H 0.715 1.742 1.502
H -1.280 1.496 0.041
H -2.575 -0.608 -0.009
H -2.698 0.179 1.567
H -1.656 -1.227 1.367
H 1.517 -2.367 0.956
H 2.294 -0.506 -1.454

Product (Å), at 9 kJ/mol:
C 0.030 1.067 1.656
C -0.899 0.602 0.536
C -2.035 -0.275 1.068
C -0.133 -0.070 -0.578
C -0.319 0.261 -1.860
Br 3.266 1.560 -2.074
C 0.173 -0.087 -3.028
O 0.444 -0.226 -4.147
C 0.889 -1.127 -0.257
O 0.530 -1.911 0.768
O 1.929 -1.281 -0.851
H 0.473 0.220 2.180
H -0.535 1.649 2.382
H 0.832 1.695 1.269
H -1.347 1.481 0.071
H -2.702 -0.577 0.262
H -2.615 0.292 1.795
H -1.652 -1.168 1.556
H 1.247 -2.551 0.886
H 2.801 0.281 -1.643

Changing bonds at start, saddle and product (Å; atoms numbered as listed): C5–Br6 1.92, 2.65, 3.82; O11–H20 0.97, 1.02, 1.96; Br6–H20 3.38, 2.05, 1.43


C=[OH+].FCBr → CO.F[CH+]Br (hydrogen transfer between molecules)

Reactant (Å):
C 1.813 -0.467 0.168
F 0.934 0.426 0.713
Br 0.874 -1.446 -1.230
H 2.120 -1.185 0.916
H 2.629 0.062 -0.307
C -1.905 0.864 -0.021
O -1.899 -0.342 -0.307
H -2.862 1.288 0.264
H -0.990 1.449 -0.056
H -0.991 -0.706 -0.576

Transition state (Å), 145 kJ/mol above it:
C 0.972 -0.909 0.917
F 0.446 -0.666 2.054
Br 0.315 -2.223 -0.085
H 1.970 -0.515 0.751
H 0.374 0.464 0.035
C -0.603 0.896 -0.398
O -1.244 -0.065 -1.143
H -1.201 1.160 0.470
H -0.273 1.766 -0.962
H -1.034 0.036 -2.077

Product (Å), at 109 kJ/mol:
C 0.919 -1.990 2.172
F 0.547 -1.655 3.329
Br 0.525 -1.011 0.758
H 1.490 -2.914 2.111
H -0.251 2.376 -1.709
C -0.839 1.539 -1.342
O -0.037 0.347 -1.281
H -1.169 1.748 -0.330
H -1.707 1.382 -1.977
H 0.247 0.122 -2.170

Bond lengths, start to saddle to product (Å; atoms in order): C1–H5 1.08, 1.74, 5.96; H5–C6 4.61, 1.15, 1.09